Lowest calculated barriers found (electronic energies, gas phase; reactants and products apart; closed-shell steps only; ±3 kJ/mol)

Start: C/C(N)=C\OCN
- C=N.CC(N)C=O: ΔE 52 kJ/mol; activation energy 173 kJ/mol
Start: CP(C)C.O=C(O)CN=C=S
- CP(C)C/C(S)=N\CC(=O)O: ΔE -16 kJ/mol; activation energy 311 kJ/mol
- CN=C=S.CP(C)CC(=O)O: ΔE -10 kJ/mol; activation energy 408 kJ/mol
Start: CN(C)C.COC(=O)CN=C=S
- COC(=O)CNC(=S)CN(C)C: ΔE -98 kJ/mol; activation energy 316 kJ/mol
- COC(O)(CN=C=S)CN(C)C: ΔE 3 kJ/mol; activation energy 339 kJ/mol
Start: C#CNO/C(C)=C/CO
- CC(=O)C(C=C=N)CO: ΔE -301 kJ/mol; activation energy 45 kJ/mol
Start: CBC.CN=C=S
- CBS/C(C)=N/C: ΔE -89 kJ/mol; activation energy 136 kJ/mol
Start: S=C=NCc1ccccc1
- C=C1C=CC=CC1SC#N: ΔE 131 kJ/mol; activation energy 164 kJ/mol
- S[C]/N=C\c1ccccc1: ΔE 156 kJ/mol; activation energy 296 kJ/mol
- S=C1N=C[C@H]2C=CC=C[C@H]12: ΔE 164 kJ/mol; activation energy 329 kJ/mol
- S=C=NC=C1C=CCC=C1: ΔE 90 kJ/mol; activation energy 395 kJ/mol
- S=C=N/C=C1/C=CC=CC1: ΔE 100 kJ/mol; activation energy 416 kJ/mol